Easiest reactions found, calculated (gas phase, electronic energies; ±0.5 kcal/mol)

reaction, reaction energy, barrier (kcal/mol)
C=C/C(C)=C(/C)S>>C/C=C(/C)C(C)=S,-1.4,25.6
C=C/C(C)=C(/C)S>>CC1=CCSC1C,-16.7,47.8
C=C/C(C)=C(/C)S>>C/C=C(\C)C(C)=S,-5.1,48.4
C=C/C(C)=C(/C)S>>CC1=CCC1(C)S,6.9,50.1